Loss of hydrogen cyanide, calculated reaction energy (gas phase, no zero-point energy; products apart; closed-shell steps only; ±0.02 eV)

(reaction energy; eV)
C=NC/C=C(\O)SC | C#N.C=CC(O)SC | 0.33
C=NC/C=C/C | C#N.C=CCC | 0.09
C=NC(C)(N)C=S | C#N.C/C([NH3+])=C/[S-] | 0.78
N=CC1CNNC1=O | C#N.OC1=CCNN1 | 1.45
C/C=C1\CP1OC=N | C#N.C/C=C1\CP1O | 0.43
C#CCC(=C)ON=C | C#CCC(C)=O.C#N | -1.72
CC=C=C(C)OC=N | C#N.CC=C=C(C)O | 0.34
C/C=C1\CP1OC=N | C#N.C/C=C\CP=O | -0.04